Cl[SiH2]Br with 16 partners: lowest computed barriers found (gas phase, electronic energies; reactants and products apart; closed-shell steps only)

barrier and reaction energy in eV
hydroxyborane → Cl[SiH2][OH+][BH2-]Br   0.60 ± 0.02   -0.04 ± 0.02
dimethylborane → BC.C[SiH](Cl)Br   0.74 ± 0.02   -0.05 ± 0.02
vinyl alcohol → Br.C=CO[SiH2]Cl   0.77 ± 0.02   -0.04 ± 0.02
cyclopentadiene → Cl[Si@@H](Br)[C@H]1C=CCC1   1.05 ± 0.02   -1.29 ± 0.02
nitric acid → Cl.O=[N+]([O-])O[SiH2]Br   1.07 ± 0.02   +0.15 ± 0.02
pyrrole → Br.Cl[SiH2]n1cccc1   1.19 ± 0.03   +0.37 ± 0.02
formic acid → OCO[SiH](Cl)Br   1.36 ± 0.02   -1.38 ± 0.02
methyl vinyl ether → COC(Br)C[SiH2]Cl   1.37 ± 0.02   -0.01 ± 0.02
hydroxylamine → NO[SiH](Cl)Br.[H][H]   1.42 ± 0.02   -0.88 ± 0.02
hydrogen chloride → Br.Cl[SiH2]Cl   1.49 ± 0.01   -0.04 ± 0.01
pyridine → Cl[Si@@H](Br)[C@@H]1C=CCN=C1   1.64 ± 0.03   -0.05 ± 0.03
aniline → N[C@H]1C=C[C@H]([Si@@H](Cl)Br)C=C1   1.64 ± 0.03   +0.20 ± 0.03
silane → [SiH3]Br.[SiH3]Cl   1.80 ± 0.01   +0.05 ± 0.01
phosphine → P[SiH](Cl)Br.[H][H]   2.44 ± 0.01   -0.07 ± 0.01
trimethylamine → CN(C)C[SiH](Cl)Br.[H][H]   2.74 ± 0.02   +0.21 ± 0.02
trimethylphosphine → CP(C)C[SiH2]Br.Cl   2.83 ± 0.02   +0.91 ± 0.02